Lowest calculated barriers found (electronic energies, gas phase; products apart; closed-shell steps only; ±0.5 kcal/mol)

O=CC[C]O
- C=CO.[C-]#[O+]: barrier 3 kcal/mol   energy change -44 kcal/mol  (loss of carbon monoxide)
- OC1=[O+][CH-]C1: barrier 32 kcal/mol   energy change 21 kcal/mol  (ring closure (ring of 4))
- CC=O.[C-]#[O+]: barrier 58 kcal/mol   energy change -53 kcal/mol  (loss of carbon monoxide)
- O[C]/C=C/O: barrier 61 kcal/mol   energy change -3 kcal/mol  ([1,3] hydrogen shift)

O[C]CC1CC1
- O/C=C\C1CC1: barrier 23 kcal/mol   energy change -47 kcal/mol  ([1,2] hydrogen shift)
- C=CCC.[C-]#[O+]: barrier 28 kcal/mol   energy change -59 kcal/mol  (loss of carbon monoxide)
- O[C@@]12CC[C@@H]1C2: barrier 32 kcal/mol   energy change -38 kcal/mol

O[C]Cc1ccc(Cl)cc1
- C=C1C=CC(Cl)=CC1.[C-]#[O+]: barrier 17 kcal/mol   energy change -20 kcal/mol  (loss of carbon monoxide)
- Cc1ccc(Cl)cc1.[C-]#[O+]: barrier 57 kcal/mol   energy change -52 kcal/mol  (loss of carbon monoxide)

O[C]CCc1ccccc1
- CCc1ccccc1.[C-]#[O+]: barrier 59 kcal/mol   energy change -52 kcal/mol  (loss of carbon monoxide)
- O[C]C1CC12C=CCC=C2: barrier 85 kcal/mol   energy change 36 kcal/mol